Easiest reactions found, calculated (electronic energies, gas phase; closed-shell steps only)

[NH2+]=CO[BH2-]COC#CBr
* BOC(N)COC#CBr, Ea = 45.5 ± 0.6 kcal/mol, ΔE -4.8 ± 0.6 kcal/mol  ([1,3] shift of a group)

---

COC1=NOC[SiH]1C
* COC1=NCO[SiH]1C, Ea = 51.7 ± 0.6 kcal/mol, ΔE -67.8 ± 0.6 kcal/mol
* CN1OC[SiH](C)C1=O, Ea = 58.8 ± 0.6 kcal/mol, ΔE -10.2 ± 0.6 kcal/mol  ([1,3] shift of a group)
* COC1=N[OH+]C[Si-]1C, Ea = 66.9 ± 0.6 kcal/mol, ΔE +60.0 ± 0.6 kcal/mol  (hydrogen shift)
* COC1=NO[Si]1(C)C, Ea = 68.2 ± 0.6 kcal/mol, ΔE -29.3 ± 0.6 kcal/mol
* COC(N=O)=[Si](C)C, Ea = 76.4 ± 0.6 kcal/mol, ΔE +29.2 ± 2.1 kcal/mol
* C=[Si](C)C(N=O)OC, Ea = 83.9 ± 0.6 kcal/mol, ΔE +44.6 ± 0.6 kcal/mol

---

C=C1CBC(C)(CC=N)O1
* C=C1C[BH2-]CC(CC=N)=[O+]1, Ea = 27.7 ± 0.7 kcal/mol, ΔE +17.4 ± 0.7 kcal/mol
* C=C1C=[BH-]C(C)(CC=[NH2+])O1, Ea = 35.7 ± 0.7 kcal/mol, ΔE +20.1 ± 0.7 kcal/mol  ([1,6] hydrogen shift)
* C=C(BCC(C)=O)CC=N, Ea = 49.8 ± 0.7 kcal/mol, ΔE -5.8 ± 0.7 kcal/mol
* C=C(O)CBC(=C)CC=N, Ea = 61.8 ± 0.7 kcal/mol, ΔE +8.0 ± 0.7 kcal/mol